Computed reactions, easiest found (electronic energies, gas phase; reactants and products apart; closed-shell steps only; machine-learned potential)

reaction, barrier, reaction energy (kJ/mol)
CC(=O)C1CSC1>>[CH2-][S+]1CC=C(C)O1  238 ± 9  159 ± 2
CC(=O)C1CSC1>>C=CC(C)=O.C=S  242 ± 9  117 ± 2
CC(=O)C1CSC1>>C=CCSC(C)=O  292 ± 9  -21 ± 2
CC(=O)C1CSC1>>C=C(O)C1CSC1  292 ± 2  44 ± 2
CC(=O)C1CSC1>>CC([O-])=C1C[SH+]C1  294 ± 2  281 ± 2
CC(=O)C1CSC1>>CC(O)=C1CSC1  300 ± 2  41 ± 2
CC(=O)C1CSC1>>CC(=O)C1(C)CS1  327 ± 9  -23 ± 2
CC[C@@]12N=C[C@@H]1CO2>>CCC1=NC=CCO1  109 ± 3  -153 ± 2
CC[C@@]12N=C[C@@H]1CO2>>C=O.CCC1=NC=C1  223 ± 3  188 ± 2
CC[C@@]12N=C[C@@H]1CO2>>CCC1=NCC1C=O  236 ± 2  -82 ± 2
CC[C@@]12N=C[C@@H]1CO2>>C#N.CCC1=CCO1  246 ± 9  21 ± 2
NP1C(=O)[C@@H](O)OC[C@@H]1Br>>NP1[C@@H](Br)CO[C@@]1(O)C=O  158 ± 3  6 ± 3
NP1C(=O)[C@@H](O)OC[C@@H]1Br>>Br.[NH2+]=P1=C([O-])C(O)OC=C1  205 ± 3  65 ± 3
NP1C(=O)[C@@H](O)OC[C@@H]1Br>>NP(C(=O)C=O)C(Br)CO  205 ± 3  36 ± 3
NP1C(=O)[C@@H](O)OC[C@@H]1Br>>N[PH]12O[C@@H](OC[C@@H]1Br)C2=O  220 ± 3  68 ± 3
NP1C(=O)[C@@H](O)OC[C@@H]1Br>>NP(#CO)C(Br)COC=O  251 ± 3  212 ± 3
NP1C(=O)[C@@H](O)OC[C@@H]1Br>>NP(C(=O)CO)C(Br)C=O  311 ± 3  24 ± 3
NP1C(=O)[C@@H](O)OC[C@@H]1Br>>C=C(Br)P(N)C(=O)C(O)O  319 ± 3  39 ± 3
C#CC#C.CCC(S)C=N>>C=C=C=CSC(C=N)CC  167 ± 3  -122 ± 3
NC(O)C#COCO>>C=O.NC(O)C=C=O  99 ± 2  -68 ± 2
NC(O)C#COCO>>C=O.NC=C=C=O.O  111 ± 2  -6 ± 2
NC(O)C#COCO>>N.O=CC#COCO  168 ± 2  30 ± 2
NC(O)C#COCO>>NC(=C=CO)OCO  175 ± 2  -66 ± 2
NC(O)C#COCO>>C=O.NC(O)C#CO  201 ± 2  69 ± 2
NC(O)C#COCO>>C#COCO.NC=O  231 ± 2  -2 ± 2
C=NC(CNC)OC=O>>CNC/C=N/COC=O  163 ± 3  1 ± 3
C=NC(CNC)OC=O>>CN1CNC(OC=O)C1  192 ± 3  -46 ± 3
C=NC(CNC)OC=O>>C/N=C/CNC.O=C=O  207 ± 3  -73 ± 3
C=NC(CNC)OC=O>>C=NC(O)CNC.[C-]#[O+]  312 ± 3  35 ± 3
C=NC(CNC)OC=O>>CNCC(O)/N=C\C=O  355 ± 3  45 ± 3
CC#CC(=C=O)CC>>C=C.CC=C=C=C=O  269 ± 1  145 ± 1
CC#CC(=C=O)CC>>C=C.CC#CC#CO  286 ± 1  227 ± 1
CC#CC(=C=O)CC>>C=CC#CCC.[C-]#[O+]  316 ± 1  9 ± 1
C1CN=NC1.O=CC1CCC1>>OC(C1CCC1)N1CCC=N1  141 ± 3  -82 ± 3
C1CN=NC1.O=CC1CCC1>>O[C@@H](C1CCC1)[C@H]1CCN=N1  314 ± 3  -68 ± 3
C[C@@H]1CNC[C@H]2C[C@@H]1C2>>C[C-]1C[NH2+]C[C@H]2C[C@@H]1C2  323 ± 3  311 ± 3
C[C@@H]1CNC[C@H]2C[C@@H]1C2>>C=NC[C@H]1C[C@@H](CC)C1  437 ± 3  54 ± 3
C[C@@H]1CNC[C@H]2C[C@@H]1C2>>C=NCC(C)C1CCC1  446 ± 3  59 ± 3
C=C(C)[C@@]1(C)C[C@H]1O>>CC(C)=C(C)CC=O  96 ± 1  -73 ± 1
C=C(C)[C@@]1(C)C[C@H]1O>>C=C(C)C(=C)CCO  246 ± 8  -32 ± 1
C=C(C)[C@@]1(C)C[C@H]1O>>C=C(C)C(C)(C)C=O  294 ± 2  -76 ± 1
C/C=C\C(N)C1CCC1>>C/C=[C-]\C([NH3+])C1CCC1  300 ± 3  296 ± 3
C/C=C\C(N)C1CCC1>>C/C=C\C(N)=C\CCC  301 ± 9  -50 ± 3
C/C=C\C(N)C1CCC1>>C1CCC1.C=C/C=C/N  308 ± 3  74 ± 3
C/C=C\C(N)C1CCC1>>C/C=C\C=C1CCC1.N  314 ± 3  44 ± 3
C/C=C\C(N)C1CCC1>>CC[C@@H]1[C@H]2C[C@H](C2)[C@H]1N  409 ± 3  -48 ± 3
CC(C)(N)BO>>BO.C=C(C)N  212 ± 2  120 ± 2
CC(C)(N)BO>>CC(C)=[NH+][BH2-]O  257 ± 2  39 ± 2
CC(C)(N)BO>>B=O.CC(C)N  291 ± 2  51 ± 2
CC(C)(N)BO>>C.CC(=N)BO  311 ± 9  57 ± 2